Computed reactions, easiest found (gas phase, no zero-point energy; products apart; closed-shell steps only; ±2 kJ/mol)

From CSC(C)CCC#N
- C=C(C)SC.C=C=N: Ea = 298 kJ/mol   energy change 197 kJ/mol
- C=CCCC#N.CS: Ea = 311 kJ/mol   energy change 105 kJ/mol
- CSC1(C)CC[C]N1: Ea = 363 kJ/mol   energy change 159 kJ/mol
- CSC1CCC(=N)C1: Ea = 407 kJ/mol   energy change 9 kJ/mol

From CC(=S)NC1(C)CN1
- C/C(S)=N\C1(C)CN1: Ea = 162 kJ/mol   energy change 53 kJ/mol
- C/C([S-])=N/C1(C)C[NH2+]1: Ea = 178 kJ/mol   energy change 66 kJ/mol
- CC(=N)S.CC1=NC1: Ea = 196 kJ/mol   energy change 151 kJ/mol
- [CH2-]/[NH+]=C(/C)NC(C)=S: Ea = 213 kJ/mol   energy change 99 kJ/mol
- CC1=NC(C)(CN)S1: Ea = 252 kJ/mol   energy change -26 kJ/mol
- C=C(S)NC1(C)CN1: Ea = 258 kJ/mol   energy change 75 kJ/mol
- CC(N)=S.CC1=NC1: Ea = 289 kJ/mol   energy change 109 kJ/mol
- CC(=N)SC1(C)CN1: Ea = 290 kJ/mol   energy change 40 kJ/mol
- C=C(CN)NC(C)=S: Ea = 312 kJ/mol   energy change -37 kJ/mol

From CC1C/C(=N/P)C(=S)C1=S
- CC1CC2=C(SPN2)C1=S: Ea = 141 kJ/mol   energy change -162 kJ/mol